Lowest calculated barriers found (gas phase, no zero-point energy; reactants and products apart; closed-shell steps only; from a machine-learned potential)

Reactions of CC1(C)OC=C(S)CS1
1. C=C(S)C=O.CC(C)=S; barrier 149 ± 3 kJ/mol   energy change 94 ± 3 kJ/mol
2. CC1(C)O[C@H]2S[C@H]2CS1; barrier 205 ± 3 kJ/mol   energy change 20 ± 3 kJ/mol
3. CC1(C)OCC(=S)CS1; barrier 248 ± 3 kJ/mol   energy change 12 ± 3 kJ/mol
4. C=C(C)SC/C(S)=C\O; barrier 256 ± 3 kJ/mol   energy change 57 ± 3 kJ/mol
5. C=C(C)O/C=C(/S)CS; barrier 291 ± 3 kJ/mol   energy change 94 ± 3 kJ/mol
6. CC1(C)OC=C([SH2+])[CH-]S1; barrier 346 ± 3 kJ/mol   energy change 328 ± 3 kJ/mol
7. CC1(C)OC=C(CS)S1; barrier 348 ± 3 kJ/mol   energy change 7 ± 3 kJ/mol

---

Reactions of CCC1=NCC(N)(F)C=N1
1. CCc1ncc(N)cn1.F; barrier 170 ± 3 kJ/mol   energy change -56 ± 3 kJ/mol
2. CCC1=NCC(=N)C=N1.F; barrier 172 ± 3 kJ/mol   energy change 55 ± 3 kJ/mol
3. C=N/C(CC)=N\C=C(/N)F; barrier 189 ± 3 kJ/mol   energy change 84 ± 3 kJ/mol
4. CCC1=NC[C@]2(F)N[C@@H]2N1; barrier 299 ± 3 kJ/mol   energy change 56 ± 3 kJ/mol
5. CC[C@]12N=C[C@](F)(CN1)N2; barrier 309 ± 3 kJ/mol   energy change 40 ± 3 kJ/mol
6. CCC1=NC=C(F)CN1N; barrier 323 ± 9 kJ/mol   energy change 117 ± 3 kJ/mol
7. [C-]#[N+]/C(CC)=N\CC(=N)F.[H][H]; barrier 405 ± 3 kJ/mol   energy change 205 ± 3 kJ/mol
8. CCC(/N=C\C(=N)F)=N/C; barrier 451 ± 3 kJ/mol   energy change 76 ± 3 kJ/mol

---

Reactions of CC1=C=C(F)NSC1C
1. CC#CC(=N)F.CC=S; barrier 118 ± 3 kJ/mol   energy change 11 ± 3 kJ/mol
2. CC1=C=C=NSC1C.F; barrier 254 ± 3 kJ/mol   energy change 122 ± 3 kJ/mol

---

Reactions of COB1N=CN(C)O1
1. C/N=C/N1OB1OC; barrier 264 ± 9 kJ/mol   energy change 177 ± 3 kJ/mol
2. C=N/C=N\B(O)OC; barrier 291 ± 2 kJ/mol   energy change -84 ± 2 kJ/mol
3. [C-]#[N+]B(OC)ONC; barrier 321 ± 2 kJ/mol   energy change 88 ± 3 kJ/mol
4. C=NOB(N=C)OC; barrier 377 ± 2 kJ/mol   energy change 94 ± 2 kJ/mol

---

Reactions of C#CCCC(/C=C/C)CC
1. C#CCC/C=C\CC.C=C; barrier 268 ± 2 kJ/mol   energy change 119 ± 2 kJ/mol

---

Reactions of C/C=C(/F)O/C(C)=C/CC
1. C=C=CCC.CCC(=O)F; barrier 200 ± 3 kJ/mol   energy change 17 ± 3 kJ/mol
2. C/C=C\CC.C=CC(=O)F; barrier 242 ± 3 kJ/mol   energy change -20 ± 3 kJ/mol
3. CC[C@H]1[C-](C)[O+]=C(F)[C@@H]1C; barrier 255 ± 3 kJ/mol   energy change 118 ± 9 kJ/mol

---

Reactions of C=C(CC)OCOC(C)C
1. C=C(CC)OC.CC(C)=O; barrier 338 ± 2 kJ/mol   energy change 18 ± 2 kJ/mol
2. C#CCC.CC(C)OCO; barrier 344 ± 2 kJ/mol   energy change 129 ± 2 kJ/mol
3. C=C=CC.CC(C)OCO; barrier 374 ± 2 kJ/mol   energy change 127 ± 2 kJ/mol
4. C.C=COCOC(=C)CC; barrier 412 ± 9 kJ/mol   energy change 99 ± 2 kJ/mol

---

Reactions of C=CC(C)=C=N[SiH3]
1. C/C(C#N)=C/C[SiH3]; barrier 143 ± 2 kJ/mol   energy change -52 ± 2 kJ/mol
2. C/C=C(/C)[C]N=[SiH2]; barrier 199 ± 3 kJ/mol   energy change 79 ± 2 kJ/mol
3. C#C.CC#CN[SiH3]; barrier 340 ± 2 kJ/mol   energy change 234 ± 2 kJ/mol

---

Reactions of CC(=O)N(S)C(=O)ON
1. C=C=O.NO/C(O)=N\S; barrier 208 ± 3 kJ/mol   energy change 201 ± 3 kJ/mol
2. CC=O.NOC(=O)N=S; barrier 328 ± 3 kJ/mol   energy change 220 ± 9 kJ/mol

---

Reactions of OO[C@H](CCl)[C@@H]1CC=C1F
1. C=C/C(F)=C\C(CCl)OO; barrier 167 ± 3 kJ/mol   energy change -38 ± 3 kJ/mol

---

Reactions of CSC(N)P.O=CN1CCC1
1. CS[C@H](N)P[C@H](O)N1CCC1; barrier 194 ± 3 kJ/mol   energy change -3 ± 3 kJ/mol

---

Reactions of C=COC(C)Br.CC(Cl)SC#N
1. C[C@@H](Br)O[C@H](CC#N)S[C@H](C)Cl; barrier 202 ± 9 kJ/mol   energy change -113 ± 4 kJ/mol